Computed reactions, easiest found (electronic energies, gas phase; relative to separate molecules; products apart, ions in contact; closed-shell steps only)

reaction, reaction energy, barrier (kcal/mol)
CC1=C[C@@H]2C=C[C@@]1(C)O2 -> C#CC.Cc1ccco1 | 12 ± 1 | 41 ± 1
CC1=C[C@@H]2C=C[C@@]1(C)O2 -> C=C(C)C1(C)C=C=CO1 | 47 ± 1 | 103 ± 1
CC(C)(N)OP.CCOP1CC1 -> CC(C)(N)O[PH-].CC/[O+]=P\CC | 22 ± 2 | 56 ± 2
COC(=C=C(Cl)/N=C/S)C=N -> CO/C(C=N)=C1\C(Cl)=NC1S | -7 ± 1 | 25 ± 1
COC(=C=C(Cl)/N=C/S)C=N -> COC(=C=C(Cl)NC=S)C=N | -9 ± 1 | 30 ± 1
COC(=C=C(Cl)/N=C/S)C=N -> COC(=C=N)C#C/N=C/S.Cl | 33 ± 1 | 44 ± 1
COC(=C=C(Cl)/N=C/S)C=N -> C=O.N=CC#CC(Cl)/N=C/S | 20 ± 1 | 57 ± 1
Cc1nc[nH]c1C.N#C/N=C\S -> C[C@@]12N=C=N[C@@H](S)[C@]1(C)NC=N2 | 24 ± 1 | 33 ± 1
Cc1nc[nH]c1C.N#C/N=C\S -> C=C1N=CNC1(C)N(C#N)CS | 7 ± 1 | 40 ± 1
Cc1nc[nH]c1C.N#C/N=C\S -> CC1=NCNC1(C)/C(S)=N/C#N | -1 ± 1 | 45 ± 1
COCC(=O)CC(=O)CC#N -> COCC(=O)C/C(O)=C\C#N | 3 ± 1 | 47 ± 1
COCC(=O)CC(=O)CC#N -> COCC(=O)/C=C(/O)CC#N | 6 ± 1 | 61 ± 1
COCC(=O)CC(=O)CC#N -> CO/C=C1/CC(O)(CC#N)O1 | 23 ± 1 | 66 ± 1
COCC(=O)CC(=O)CC#N -> C=C=N.COCC(=O)C=C=O | 44 ± 1 | 67 ± 1
COCC(=O)CC(=O)CC#N -> COCC(=O)C/C(O)=C/C#N | 4 ± 1 | 70 ± 1
CC(=O)CC(=O)CC(=O)c1ccccc1 -> CC(=O)C=C=O.CC(=O)c1ccccc1 | 21 ± 1 | 93 ± 1
N=C(N)C(Br)=C=O -> NC1=C(Br)C(=O)N1 | 2 ± 1 | 12 ± 1
N=C(N)C(Br)=C=O -> N.N#CC(Br)=C=O | 16 ± 1 | 67 ± 1
N=C(N)C(Br)=C=O -> N=C1NC(O)=C1Br | 19 ± 1 | 72 ± 1
CCCC(=O)PF -> CCC/C(O)=P\F | 5 ± 1 | 50 ± 1
CCCC(=O)PF -> CCCC1OP1F | -8 ± 1 | 55 ± 1
CCCC(=O)PF -> CCCPF.[C-]#[O+] | 1 ± 1 | 60 ± 1
CCCC(=O)PF -> CCC.O=C=PF | 23 ± 1 | 67 ± 1
CCCC(=O)PF -> CC/C=C(/O)PF | 9 ± 1 | 69 ± 1
CCCC(=O)PF -> CC/C=C(\O)PF | 7 ± 1 | 72 ± 1
CCC(C)N(C)C(C)=O -> C=C(O)N(C)C(C)CC | 25 ± 1 | 63 ± 1
CCC(C)N(C)C(C)=O -> C/C=C/C.C/N=C(/C)O | 32 ± 1 | 68 ± 1
CCC(C)N(C)C(C)=O -> C/C=C/C.CNC(C)=O | 17 ± 1 | 82 ± 1
CCC(C)N(C)C(C)=O -> C=CCC.CNC(C)=O | 20 ± 1 | 83 ± 1
CCC(C)N(C)C(C)=O -> CNC(C)CCC(C)=O | 14 ± 1 | 85 ± 1
CCC(C)N(C)C(C)=O -> C/C=N/C.CCC(C)=O | 28 ± 1 | 104 ± 1
O=C([SiH3])CC(=O)B(O)O -> O=C1CC(B(O)O)O[SiH2]1 | -34 ± 1 | 51 ± 1
O=C([SiH3])CC(=O)B(O)O -> O[B-]1(O)OC([SiH3])=CC1=[OH+] | 0 ± 1 | 64 ± 1
O=C([SiH3])CC(=O)B(O)O -> OB(O)C1(O)CC(=[SiH2])O1 | 39 ± 1 | 65 ± 1
O=C([SiH3])CC(=O)B(O)O -> O=C([SiH3])/C=C(\O)B(O)O | -1 ± 1 | 65 ± 1
O=C([SiH3])CC(=O)B(O)O -> O=CCC(=O)B(O)O[SiH3] | -24 ± 1 | 65 ± 1
O=C([SiH3])CC(=O)B(O)O -> O=C(CC(O)=[SiH2])B(O)O | 25 ± 1 | 66 ± 1
C/C(=C/N)CO.NCC1=NC1=O -> C[C@@](C=N)(CO)[C@@]1(O)N=C1CN | -17 ± 1 | 34 ± 1
C/C(=C/N)CO.NCC1=NC1=O -> C[C@@H](CO)[C@H](N)NCC1=NC1=O | -16 ± 1 | 50 ± 1
C=C/C(C)=C/Cl.NC1CN2SN12 -> C/C(=C\Cl)CCNC1CN2SN12 | -14 ± 1 | 55 ± 1